FC(F)(F)C1=CCC1 with 14 partners: lowest computed barriers found (electronic energies, gas phase; relative to separate molecules)

- methylborane → CBC1(C(F)(F)F)CCC1 (barrier -3.5 ± 0.7 kcal/mol, reaction energy -40.5 ± 0.7 kcal/mol)
- dimethylborane → CB(C)[C@@H]1CC[C@H]1C(F)(F)F (barrier 4.4 ± 0.8 kcal/mol, reaction energy -40.2 ± 0.8 kcal/mol)
- methyl azide → CN1N=N[C@@H]2CC[C@@]21C(F)(F)F (barrier 16.8 ± 0.8 kcal/mol, reaction energy -33.4 ± 0.8 kcal/mol)
- phosphaethene → FC(F)(F)C1(CP)C=CC1 (barrier 20.1 ± 0.7 kcal/mol, reaction energy -26.9 ± 0.7 kcal/mol)
- isoprene → CC1=CC[C@@H]2CC[C@]2(C(F)(F)F)C1 (barrier 20.4 ± 0.9 kcal/mol, reaction energy -50.0 ± 0.9 kcal/mol)
- 1-methoxybutadiene → CO[C@@H]1C=CC[C@@]2(C(F)(F)F)CC[C@@H]12 (barrier 20.7 ± 1.0 kcal/mol, reaction energy -44.6 ± 1.0 kcal/mol)
- methylenetrimethylphosphorane → CP1(C)(C)CC2(C(F)(F)F)CCC21 (barrier 23.2 ± 1.0 kcal/mol, reaction energy -17.1 ± 0.9 kcal/mol)
- phosphoric acid → O=P(O)(O)OC1(C(F)(F)F)CCC1 (barrier 29.5 ± 0.9 kcal/mol, reaction energy -19.1 ± 0.9 kcal/mol)
- phenol → OC1=C[C@@H]2C=C[C@H]1[C@@H]1CC[C@]21C(F)(F)F (barrier 31.9 ± 1.1 kcal/mol, reaction energy -7.1 ± 1.1 kcal/mol)
- formic acid → O=CO[C@@H]1CC[C@H]1C(F)(F)F (barrier 32.3 ± 0.8 kcal/mol, reaction energy -23.2 ± 0.8 kcal/mol)
- boron trifluoride → FB(F)[C@@]1(C(F)(F)F)CC[C@H]1F (barrier 34.9 ± 0.8 kcal/mol, reaction energy 12.0 ± 0.8 kcal/mol)
- hydrogen chloride → FC(F)(F)[C@@H]1CC[C@H]1Cl (barrier 40.9 ± 0.6 kcal/mol, reaction energy -25.6 ± 0.6 kcal/mol)
- phosphine → FC(F)(F)C1(P)CCC1 (barrier 45.2 ± 2.1 kcal/mol, reaction energy -30.5 ± 0.6 kcal/mol)
- hydrogen sulfide → FC(F)(F)[C@@H]1CC[C@H]1S (barrier 47.5 ± 0.6 kcal/mol, reaction energy -27.9 ± 0.6 kcal/mol)